Calculated reactions, lowest barriers found (gas phase, no zero-point energy; relative to separate molecules)

# CPCCF.CSN=C=S

| product | barrier (kcal/mol) | reaction energy (kcal/mol) |
|---|---|---|
| CSN(C=S)P(C)CCF | 33.6 ± 0.8 | -19.7 ± 0.7 |
| CS/N=C(/S)CPCCF | 75.1 ± 0.7 | -9.6 ± 0.7 |

---

# CCN=S.N/N=C/C[SiH3]

| product | barrier (kcal/mol) | reaction energy (kcal/mol) |
|---|---|---|
| CCNSN(N)/C=C/[SiH3] | 15.2 ± 2.1 | -25.7 ± 2.1 |
| CC[NH+]([S-])[SiH2]C/C=N/N | 20.4 ± 2.1 | -45.0 ± 2.1 |